Easiest reactions found, calculated (electronic energies, gas phase; closed-shell steps only; from a machine-learned potential, ±2 kcal/mol)

**C[Si](C)(C)C1=CC=C[NH+]1CO**
- C[Si](C)(C)C1C=C[CH-][NH+]1C=[OH+]: activation energy 72.3 kcal/mol; reaction energy 58.4 kcal/mol